Easiest reactions found, calculated (gas phase, no zero-point energy; reactants and products apart; closed-shell steps only)

**CCO[Si](C)(C)OC**
- C=C.CO[Si](C)(C)O: reaction energy 15.4 ± 0.6 kcal/mol, barrier 69.4 ± 0.6 kcal/mol
- CC=O.CO[SiH](C)C: reaction energy 49.0 ± 0.6 kcal/mol, barrier 74.4 ± 0.6 kcal/mol
- C=O.CCO[SiH](C)C: reaction energy 54.1 ± 0.6 kcal/mol, barrier 78.1 ± 0.6 kcal/mol
- C.CCO[Si]1(C)CO1: reaction energy 42.7 ± 0.6 kcal/mol, barrier 93.4 ± 0.7 kcal/mol
- C.C=[Si](OC)OCC: reaction energy 59.5 ± 0.6 kcal/mol, barrier 93.7 ± 0.6 kcal/mol

**C/N=C/N=C/N.O=C1CC12CC2**
- C/N=C/NC=N.O=C=CC1CC1: reaction energy -23.6 ± 0.8 kcal/mol, barrier 40.1 ± 0.9 kcal/mol

**C[C@@H]1CC(=C=S)[C@@H]1[SiH3]**
- C[C@@H]1C[C@]2(C=S)[SiH2][C@H]12: reaction energy 2.2 ± 0.6 kcal/mol, barrier 34.5 ± 0.6 kcal/mol
- C[C@@H]1C[C@@H](C#[S+])[C@@H]1[SiH2-]: reaction energy 43.1 ± 2.1 kcal/mol, barrier 56.7 ± 0.6 kcal/mol
- CC1C[SiH2]C(=C=S)C1: reaction energy -35.3 ± 0.6 kcal/mol, barrier 69.0 ± 2.1 kcal/mol

**C=CC(CS)OC**
- C/C=C/OC.C=S: reaction energy 24.1 ± 0.5 kcal/mol, barrier 43.3 ± 0.5 kcal/mol
- C/C=C/CS.C=O: reaction energy 8.7 ± 0.5 kcal/mol, barrier 47.5 ± 0.5 kcal/mol
- CO[C@@H]1CS[C@H]1C: reaction energy -6.2 ± 0.5 kcal/mol, barrier 52.7 ± 2.1 kcal/mol
- C=C=CCS.CO: reaction energy 28.4 ± 0.5 kcal/mol, barrier 79.3 ± 0.5 kcal/mol

**C=CC=C(N)N.Nc1noc(Cl)n1**
- NC1(N)C=CCC2(N)N=C(Cl)ON12: reaction energy -5.0 ± 0.9 kcal/mol, barrier 36.9 ± 0.9 kcal/mol
- C=CC(C(N)N)n1oc(Cl)nc1=N: reaction energy 8.8 ± 0.9 kcal/mol, barrier 53.4 ± 0.9 kcal/mol
- C=C=CC(N)(N)N1OC(Cl)=NC1N: reaction energy 30.8 ± 0.9 kcal/mol, barrier 62.2 ± 0.9 kcal/mol

**NC1=CC=C=CC(F)=C1N**
- NC1=C(N)C2C=C2C=C1F: reaction energy 15.2 ± 0.7 kcal/mol, barrier 20.8 ± 0.7 kcal/mol
- NC1=CC#CC=C(F)C1N: reaction energy 24.2 ± 0.7 kcal/mol, barrier 60.3 ± 0.7 kcal/mol
- NC1=C(N)C(F)C=C=C=C1: reaction energy 29.1 ± 0.7 kcal/mol, barrier 72.9 ± 0.7 kcal/mol
- N=C1C(F)=CC2=CCC12N: reaction energy 8.8 ± 0.7 kcal/mol, barrier 82.1 ± 0.8 kcal/mol
- N=C1C(N)=C(F)CC2=CC12: reaction energy 13.2 ± 0.7 kcal/mol, barrier 86.1 ± 0.7 kcal/mol